Computed reactions, easiest found (gas phase, no zero-point energy; relative to the pair in contact; products in contact; closed-shell steps only; machine-learned potential, ±3 kJ/mol)

{
 "reactant": "O=CC[SiH2]c1cccs1.[Cl-]",
 "reactions_kj_mol": [
  {
   "product": "Cl.O=CC[SiH2]C#C/C=C\\[S-]",
   "barrier": 268,
   "reaction_energy": 221
  }
 ]
}